Calculated reaction energies (electronic energies, gas phase; products apart; machine-learned potential, ±0.7 kcal/mol)

product, reaction energy (kcal/mol)

Reactions of C[C@H](F)[C@@H](N)[SiH3]
C/C=C\N.F[SiH3]	-22.5

---

Reactions of C=C=C1CC(=O)[C@H](S)[C@@H]1C
C=C/C(=C\C)CC(=O)C=S	6.0
C=CC(S)C(=O)CC#CC	19.9
C=C=C(CC)CC(=O)C=S	19.3